Loss of bromide: 4 computed examples (gas phase, no zero-point energy; relative to separate molecules; products in contact; closed-shell steps only; machine-learned potential, ±3 kJ/mol)

barrier, reaction energy in kJ/mol
- CCN1C=C1C.COC(Br)SS → CC[NH+]1C=C1C.CO[C]SS.[Br-]: 87, +59
- CC(Br)CO.[CH2-][S+](C)C → C=CCO.C[S+](C)C.[Br-]: 178, -105
- CN(C)C(C#N)CBr → C[N+]1(C)CC1C#N.[Br-]: 184, +178
- NCC(=S)CBr → S=C1C[NH2+]C1.[Br-]: 253, +69